Calculated reaction path (electronic energies, gas phase; ±3 kJ/mol)

CN[Si]1(C#CC(C)=N)CC1 → CC(=N)C1=C[Si]2(CC2)NC1

22
reactant, positions in Å
C 0.381 2.445 -1.937
N -0.190 2.539 -0.601
Si -0.860 1.241 0.251
C 0.216 -0.213 0.133
C 0.947 -1.174 -0.012
C 1.765 -2.355 -0.125
C 1.400 -3.482 0.801
N 2.714 -2.358 -0.982
C -1.869 1.503 1.743
C -2.642 0.897 0.499
H 0.775 1.442 -2.089
H -0.346 2.648 -2.726
H 1.212 3.141 -2.044
H -0.411 3.474 -0.306
H 0.370 -3.791 0.624
H 2.062 -4.331 0.650
H 1.467 -3.151 1.837
H 3.198 -3.255 -0.948
H -2.179 2.500 2.029
H -1.764 0.842 2.595
H -3.005 -0.116 0.624
H -3.385 1.558 0.070

22
transition state, 282 kJ/mol above the reactant
C 0.463 1.120 -1.263
N -0.271 1.949 -0.430
Si -1.048 0.974 0.828
C 0.043 -0.505 0.913
C 1.060 -0.295 -0.011
C 1.799 -1.378 -0.720
C 1.500 -2.790 -0.322
N 2.615 -1.012 -1.635
C -2.270 1.697 1.985
C -2.876 0.830 0.828
H 1.706 0.561 0.202
H -0.111 0.474 -1.914
H 1.356 1.526 -1.718
H 0.245 2.761 -0.122
H 0.428 -2.978 -0.384
H 2.039 -3.493 -0.954
H 1.773 -2.944 0.721
H 3.049 -1.825 -2.067
H -2.493 2.755 1.944
H -2.363 1.284 2.981
H -3.348 -0.095 1.134
H -3.443 1.384 0.089

22
product, -121 kJ/mol relative to the reactant
C 0.498 0.908 -1.416
N -0.543 1.704 -0.780
Si -1.182 1.005 0.631
C -0.065 -0.452 0.531
C 0.701 -0.327 -0.573
C 1.711 -1.309 -1.015
C 1.903 -2.551 -0.188
N 2.360 -1.041 -2.085
C -1.818 1.831 2.129
C -2.900 1.060 1.249
H 0.023 -1.303 1.190
H 0.230 0.610 -2.432
H 1.445 1.449 -1.487
H -0.787 2.567 -1.225
H 0.970 -3.107 -0.111
H 2.658 -3.191 -0.638
H 2.217 -2.294 0.823
H 3.021 -1.787 -2.295
H -1.949 2.907 2.164
H -1.642 1.413 3.113
H -3.364 0.204 1.724
H -3.629 1.707 0.775

Changing bonds at start, saddle and product (Å; atoms numbered as listed): C1–H11 1.09, 2.00, 3.45; C1–C5 4.14, 1.98, 1.51; C4–H11 2.83, 2.10, 1.08


CC1=CSC(F)(N(C)O)C1 → CC1=CSN(C)C(O)(F)C1

20
reactant, positions in Å
C -2.522 0.993 -0.331
C -1.374 0.313 0.340
C -1.002 0.497 1.609
S 0.364 -0.456 2.158
C 0.625 -1.126 0.480
F 0.685 -2.501 0.560
N 1.943 -0.726 0.012
C 2.090 0.710 -0.184
O 2.076 -1.286 -1.308
C -0.569 -0.717 -0.392
H -3.020 1.684 0.345
H -2.189 1.547 -1.210
H -3.255 0.259 -0.674
H -1.475 1.164 2.314
H 1.930 1.208 0.768
H 3.103 0.891 -0.526
H 1.390 1.099 -0.928
H 2.524 -2.118 -1.135
H -0.214 -0.363 -1.361
H -1.170 -1.607 -0.580

20
transition state, 229 kJ/mol above the reactant
C -2.367 1.013 -0.403
C -1.283 0.257 0.297
C -0.911 0.482 1.565
S 0.355 -0.449 2.309
C 0.689 -1.292 0.176
F 0.721 -2.588 0.443
N 1.807 -0.624 0.452
C 1.917 0.781 0.054
O 1.956 -1.364 -1.410
C -0.561 -0.799 -0.495
H -2.845 1.721 0.270
H -1.975 1.561 -1.262
H -3.129 0.328 -0.781
H -1.376 1.259 2.161
H 2.195 1.352 0.934
H 2.718 0.824 -0.677
H 1.008 1.191 -0.382
H 2.492 -2.122 -1.145
H -0.266 -0.405 -1.468
H -1.205 -1.661 -0.680

20
product, -144 kJ/mol relative to the reactant
C -2.539 0.772 -0.334
C -1.235 0.255 0.198
C -0.847 0.502 1.454
S 0.652 -0.043 2.174
C 0.767 -1.256 -0.155
F 0.295 -2.325 0.569
N 1.542 -0.448 0.776
C 2.127 0.739 0.139
O 1.579 -1.722 -1.161
C -0.409 -0.536 -0.778
H -3.078 1.341 0.420
H -2.376 1.418 -1.199
H -3.172 -0.054 -0.665
H -1.485 1.055 2.135
H 2.819 1.191 0.842
H 2.670 0.431 -0.751
H 1.371 1.480 -0.135
H 2.320 -2.168 -0.735
H -0.029 0.118 -1.568
H -1.031 -1.285 -1.270

Changing bonds at start, saddle and product (Å; atoms numbered as listed): S4–C5 1.83, 2.32, 2.63; N7–O9 1.44, 2.01, 2.32; S4–N7 2.68, 2.36, 1.71; C5–O9 2.31, 2.03, 1.37